Loss of ethane, calculated barrier and reaction energy (electronic energies, gas phase; products apart; closed-shell steps only)

barrier, reaction energy in kJ/mol
CCOC1CSC1 → CC.O=C1CSC1: 376 ± 9, +2 ± 2
CCC(=C=CS)C(C)N → CC.CC(N)C#CC=S: 339 ± 3, +94 ± 3
CCC/N=C1\CCC1C → C=NC1=CCC1C.CC: 350 ± 3, +117 ± 3
CCC(C)(S)/C(=C\OC)PC → CC.CO/C=C(/PC)C(C)=S: 314 ± 3, +55 ± 3
CCC(N)/N=C/NS → CC.N=C/N=C/NS: 427 ± 2, +69 ± 2
CCC(C)(N)C#CPOC → CC.COPC#CC(C)=N: 435 ± 3, +74 ± 3
CC[C@](N)(F)[C@@]1(C)CCSC1 → CC.CC1(C(=N)F)CCSC1: 457 ± 3, +70 ± 3
CCC(=N)C(CC)OC → CC.CCC(C#N)OC: 429 ± 3, +34 ± 3
CC[C@H]1N=C(N)[C@H](P)O1 → CC.Nc1ncoc1P: 316 ± 3, +43 ± 3
CCC(S)=C=C(CC)CBr → CC.CCC(=C=C=S)CBr: 334 ± 3, +88 ± 3
B[C@H]([SiH3])[C@@]1(CC)CCN=C1C → BC([SiH3])C1=C(C)N=CC1.CC: 325 ± 3, +74 ± 3
CCC(C)C(C)(C)CC → C=CC(C)(C)CC.CC: 375 ± 8, +81 ± 2